Loss of carbon monoxide: 6 computed examples (gas phase, no zero-point energy; products apart; closed-shell steps only; from a machine-learned potential)

(barrier, reaction energy; kJ/mol)
O=C1OC=CCP1 → C1=COPC1.[C-]#[O+]: 180 ± 2, 3 ± 2
O=C1[C@H](F)N2N[C@@H]12 → N=C/N=C/F.[C-]#[O+]: 170 ± 9, -195 ± 2
C#C/C(C=O)=C/C → C=C=C=CC.[C-]#[O+]: 209 ± 1, 37 ± 1
O=C=NC(=S)SC1=C2OC21 → C#CSC(=S)N=C=O.[C-]#[O+]: 93 ± 3, -261 ± 3
C=C(F)C(=N)C=O → C=C(F)[C]N.[C-]#[O+]: 262 ± 2, 152 ± 2
CCB(C=O)OC → CCBOC.[C-]#[O+]: 106 ± 2, -2 ± 2